Computed barriers and reaction energies (electronic energies, gas phase; relative to separate molecules; products apart, ions in contact; closed-shell steps only; from a machine-learned potential)

O/[CH:2]=[CH:1]\[SiH3].[ClH:3] → O[CH:2]([CH2:1][SiH3])[Cl:3] (addition): broken Cl3–H4; formed C1–H4, C2–Cl3; activation energy 26.5 ± 0.4 kcal/mol, energy change -16.6 ± 0.3 kcal/mol

O/C=C\[SiH3:1].[ClH:2] → O/C=C\[SiH2:1][Cl:2].[H:3][H:4] (exchange): broken Si1–H3, Cl2–H4; formed Si1–Cl2, H3–H4; activation energy 35.4 ± 0.4 kcal/mol, energy change -18.3 ± 0.4 kcal/mol

O/[CH:2]=[CH:1]\[SiH3].[ClH:3] → O[CH2:2][CH:1]([SiH3])[Cl:3] (addition): broken Cl3–H4; formed C1–Cl3, C2–H4; activation energy 46.7 ± 0.4 kcal/mol, energy change -10.9 ± 0.3 kcal/mol

O/[CH:1]=C/c1scc[cH:2]1.[SH2:3] → O[CH:1](/C=C1/SC=C[CH2:2]1)[SH:3] (addition): broken S3–H4; formed C1–S3, C2–H4; activation energy 33.5 ± 0.6 kcal/mol, energy change 2.1 ± 0.6 kcal/mol

O/[CH:1]=C/c1scc[cH:2]1.[SH2:3] → O[CH2:1]/C=C1/SC=C[CH:2]1[SH:3] (addition): broken S3–H4; formed C1–H4, C2–S3; activation energy 40.2 ± 0.7 kcal/mol, energy change 4.9 ± 0.6 kcal/mol

O/C=C/c1c[cH:1][cH:2]s1.[SH2:3] → O/C=C/C1=C[CH:1]([SH:3])[CH2:2]S1 (addition): broken S3–H4; formed C1–S3, C2–H4; activation energy 44.0 ± 0.7 kcal/mol, energy change -1.5 ± 0.6 kcal/mol

O/C=C/[c:1]1cc[cH:2]s1.[SH2:3] → O/C=C/[C@@H:1]1C=C[C@@H:2]([SH:3])S1 (addition): broken S3–H4; formed C1–H4, C2–S3; activation energy 48.0 ± 0.6 kcal/mol, energy change 4.5 ± 0.6 kcal/mol

O/C=C/[c:1]1scc[cH:2]1.[SH2:3] → O/C=C/[C@@H:1]1SC=C[C@H:2]1[SH:3] (addition): broken S3–H4; formed C1–H4, C2–S3; activation energy 52.7 ± 2.1 kcal/mol, energy change 2.8 ± 0.6 kcal/mol

O/C=C/c1c[cH:1][cH:2]s1.[SH2:3] → O/C=C/C1=C[CH2:1][CH:2]([SH:3])S1 (addition): broken S3–H4; formed C1–H4, C2–S3; activation energy 52.8 ± 0.6 kcal/mol, energy change -0.4 ± 0.6 kcal/mol

N[S:1]C[CH2:2][Cl:3] → N[S+:1]1C[CH2:2]1.[Cl-:3] (loss of chloride): broken C2–Cl3; formed S1–C2; activation energy 56.5 ± 0.4 kcal/mol, energy change 37.0 ± 0.3 kcal/mol

N[S:1][CH2:2][CH2:3][Cl:4] → N[S:1][Cl:4].[CH2:2]=[CH2:3] (loss of ethylene): broken S1–C2, C3–Cl4; formed S1–Cl4; activation energy 60.4 ± 0.5 kcal/mol, energy change 22.4 ± 0.4 kcal/mol

NS[CH2:1][CH2:2][Cl:3] → NS[CH:1]=[CH2:2].[ClH:3] (loss of hydrogen chloride): broken C1–H4, C2–Cl3; formed Cl3–H4; activation energy 62.4 ± 0.4 kcal/mol, energy change 17.7 ± 0.3 kcal/mol

ClC[CH2:3][S:2][NH2:1] → ClC[CH:3]=[S:2].[NH3:1] (loss of ammonia): broken N1–S2, C3–H4; formed N1–H4; activation energy 73.3 ± 2.0 kcal/mol, energy change 12.6 ± 0.3 kcal/mol

O/C=C/C#[CH:1].O[NH2:2] → O/C=C/[C-]=[CH:1]\[NH2+:2]O (addition): formed C1–N2; activation energy 36.5 ± 0.5 kcal/mol, energy change 35.1 ± 0.5 kcal/mol

O/[CH:1]=C/C#[CH:2].O[NH2:3] → O[CH:1](C=C=[CH2:2])[NH:3]O (addition): broken N3–H4; formed C1–N3, C2–H4; activation energy 39.8 ± 0.5 kcal/mol, energy change -21.3 ± 0.5 kcal/mol

N[OH:3].O/[CH:1]=C/C#[CH:2] → N[O:3][CH:1](O)C=C=[CH2:2] (addition): broken O3–H4; formed C1–O3, C2–H4; activation energy 47.5 ± 0.6 kcal/mol, energy change -19.1 ± 0.5 kcal/mol

C[P:3](C)(C)=[CH2:2].O/C=C\C[OH:1] → C[P:3](C)(C)([O:1]C/C=C\O)[CH3:2] (addition): broken O1–H4; formed O1–P3, H4–C2; activation energy -2.9 ± 0.7 kcal/mol, energy change -25.1 ± 0.7 kcal/mol

CC(C)/[CH:1]=[CH:2]\O.[PH3:3] → CC(C)[CH2:1][CH:2](O)[PH2:3] (addition): broken P3–H4; formed C1–H4, C2–P3; activation energy 44.5 ± 0.5 kcal/mol, energy change -20.6 ± 0.5 kcal/mol

CC(C)/[CH:1]=[CH:2]\O.[PH3:3] → CC(C)[CH:1]([CH2:2]O)[PH2:3] (addition): broken P3–H4; formed C1–P3, C2–H4; activation energy 52.9 ± 0.5 kcal/mol, energy change -19.9 ± 0.5 kcal/mol

CO/C=C/[CH:4]=[CH2:3].NC/[CH:1]=C/[OH:2] → CO/C=C/[CH2:4][CH2:3][CH:1](C=[O:2])CN (addition): broken O2–H5; formed C1–C3, H5–C4; activation energy 35.1 ± 0.8 kcal/mol, energy change -29.5 ± 0.8 kcal/mol

C=C/[CH:3]=[CH:4]/OC.N[CH2:2]/C=[CH:1]/O → C=C[C@H:3]([C@@H:1](O)/C=[CH:2]\N)[CH2:4]OC (addition): broken C2–H5; formed C1–C3, H5–C4; activation energy 46.1 ± 0.8 kcal/mol, energy change -20.1 ± 0.8 kcal/mol

CO/[CH:4]=C/C=[CH2:3].NC/[CH:1]=C/[OH:2] → CO[CH2:4]/C=C/[CH2:3][CH:1](C=[O:2])CN (addition): broken O2–H5; formed C1–C3, H5–C4; activation energy 55.0 ± 0.8 kcal/mol, energy change -24.0 ± 0.8 kcal/mol

CO/C=C/[CH:3]=[CH2:2].NC/C=C/[OH:1] → CO/C=C/[CH2:3][CH2:2][O:1]/C=C/CN (addition): broken O1–H4; formed O1–C2, H4–C3; activation energy 59.5 ± 0.8 kcal/mol, energy change -11.6 ± 0.8 kcal/mol

O/[CH:2]=[CH:1]\Br.c1n[cH:4][nH][cH:3]1 → O[C@H:2]1[C@@H:1](Br)[C@H:3]2C=N[C@@H:4]1N2 ([4+2] cycloaddition): formed C1–C3, C2–C4; activation energy 34.4 ± 0.6 kcal/mol, energy change -2.4 ± 0.6 kcal/mol

Br/[CH:1]=C\[OH:2].c1n[cH:4][cH:3][nH]1 → Br[C@@H:1](C=[O:2])[C@@H:3]1NC=N[CH2:4]1 (addition): broken O2–H5; formed C1–C3, H5–C4; activation energy 38.1 ± 0.7 kcal/mol, energy change -10.8 ± 0.6 kcal/mol

Br/C=C\[OH:1].c1n[cH:3][cH:2][nH]1 → Br/C=C\[O:1][CH:2]1NC=N[CH2:3]1 (addition): broken O1–H4; formed O1–C2, H4–C3; activation energy 48.2 ± 0.6 kcal/mol, energy change 5.7 ± 0.6 kcal/mol